Calculated start, saddle point and product (gas phase, no zero-point energy; ±0.03 eV)

C=C[C@@](C)(O)[C@@H](C)N → C=CC(=C)C(C)N.O (loss of water)

Reactant (Å):
C 0.880 -2.538 0.875
C 0.775 -1.212 0.918
C 0.449 -0.347 -0.266
C 1.530 0.723 -0.428
O 0.416 -1.163 -1.423
C -0.959 0.274 -0.106
C -1.103 1.213 1.081
N -1.317 0.901 -1.386
H 0.727 -3.073 -0.050
H 1.129 -3.101 1.763
H 0.950 -0.687 1.850
H 1.293 1.385 -1.262
H 2.476 0.231 -0.645
H 1.648 1.320 0.475
H -0.121 -0.661 -2.053
H -1.632 -0.576 0.021
H -2.136 1.553 1.164
H -0.471 2.094 0.959
H -0.835 0.727 2.019
H -0.973 1.854 -1.423
H -2.322 0.951 -1.484

Transition state (Å), 3.08 eV above it:
C 0.832 -2.403 1.056
C 0.763 -1.077 1.139
C 0.524 -0.127 0.017
C 1.580 0.792 -0.302
O 0.762 -1.142 -1.452
C -0.935 0.275 -0.159
C -1.347 1.215 0.970
N -1.142 0.830 -1.498
H 0.736 -2.906 0.106
H 1.012 -2.995 1.941
H 0.895 -0.589 2.099
H 1.309 1.769 -0.685
H 1.556 -0.254 -1.353
H 2.454 0.773 0.333
H 0.088 -0.743 -2.033
H -1.532 -0.636 -0.102
H -2.399 1.479 0.869
H -0.750 2.126 0.936
H -1.207 0.750 1.946
H -0.670 1.723 -1.583
H -2.127 1.006 -1.646

Product (Å), at 0.36 eV:
C 0.232 -1.591 2.107
C 1.006 -0.638 1.575
C 0.691 0.197 0.413
C 1.643 1.000 -0.083
O 0.957 -1.230 -2.909
C -0.698 0.120 -0.179
C -1.722 0.764 0.758
N -0.730 0.704 -1.523
H -0.749 -1.828 1.719
H 0.577 -2.170 2.950
H 1.984 -0.466 2.010
H 1.493 1.603 -0.966
H 1.769 -1.280 -2.403
H 2.615 1.047 0.388
H 0.479 -0.480 -2.519
H -0.943 -0.938 -0.306
H -2.727 0.651 0.353
H -1.506 1.829 0.856
H -1.697 0.323 1.752
H -0.628 1.711 -1.463
H -1.642 0.540 -1.932

Bond lengths, start to saddle to product (Å; atoms in order): C3–O5 1.42, 1.80, 3.62; C4–H13 1.09, 1.48, 3.26; O5–H13 2.61, 1.20, 0.96


O=C(F)C1=CN=C=CO1 → C#C/N=C\C(=O)C(=O)F (ring opening)

Reactant (Å):
O -0.209 -0.272 2.754
C -0.243 0.467 1.833
F -0.476 1.782 1.989
C -0.053 0.136 0.413
C 0.066 1.058 -0.580
N 0.668 0.621 -1.757
C 0.358 -0.603 -1.988
C -0.093 -1.529 -1.112
O 0.141 -1.202 0.205
H -0.106 2.108 -0.409
H -0.519 -2.499 -1.281

Transition state (Å), 1.03 eV above it:
O -0.691 0.220 2.699
C -0.251 0.777 1.761
F -0.035 2.105 1.752
C 0.190 0.155 0.456
C -0.013 0.951 -0.714
N -0.449 0.372 -1.828
C -0.052 -0.893 -1.953
C 0.407 -1.798 -1.200
O 0.429 -1.081 0.510
H -0.179 2.010 -0.593
H 0.863 -2.752 -1.056

Product (Å), at -0.45 eV:
O -0.350 0.749 3.160
C -0.255 1.110 2.045
F -0.295 2.414 1.707
C -0.069 0.213 0.808
C -0.179 0.851 -0.536
N -0.013 0.236 -1.649
C 0.289 -1.058 -1.755
C 0.561 -2.192 -2.079
O 0.152 -0.956 0.981
H -0.418 1.904 -0.585
H 0.796 -3.209 -2.266

Changing bonds at start, saddle and product (Å; atoms numbered as listed): C8–O9 1.38, 1.85, 3.33


CNC1C=C=NC(=O)O1 → CN/C=C/C#N.O=C=O (retro-[4+2] cycloaddition)

Reactant (Å):
C -1.191 -1.078 1.580
N 0.021 -0.299 1.348
C 0.004 0.517 0.219
C 1.296 1.274 0.026
C 1.227 1.642 -1.238
N 0.558 1.457 -2.255
C 0.167 0.037 -2.259
O 0.097 -0.624 -3.244
O -0.180 -0.379 -1.034
H -1.375 -1.820 0.803
H -2.038 -0.397 1.619
H -1.111 -1.573 2.544
H 0.851 -0.874 1.372
H -0.888 1.139 0.203
H 2.148 1.196 0.674

Transition state (Å), 0.02 eV above it:
C -1.202 -1.063 1.604
N 0.014 -0.304 1.352
C 0.027 0.543 0.287
C 1.297 1.263 0.038
C 1.206 1.629 -1.233
N 0.543 1.469 -2.247
C 0.154 0.004 -2.297
O 0.137 -0.584 -3.334
O -0.198 -0.425 -1.116
H -1.384 -1.816 0.838
H -2.045 -0.376 1.627
H -1.125 -1.541 2.576
H 0.863 -0.838 1.453
H -0.887 1.116 0.182
H 2.187 1.137 0.629

Product (Å), at -2.87 eV:
C -0.775 -1.051 2.271
N 0.199 -0.066 1.847
C 0.270 0.318 0.547
C 1.327 0.919 -0.043
C 1.243 1.340 -1.395
N 1.173 1.680 -2.502
C -1.127 -0.077 -3.448
O -0.773 -0.042 -4.549
O -1.506 -0.136 -2.352
H -0.481 -2.072 2.018
H -1.727 -0.837 1.793
H -0.914 -0.982 3.347
H 1.057 -0.030 2.371
H -0.628 0.141 -0.031
H 2.248 1.112 0.487

Bond lengths, start to saddle to product (Å; atoms in order): C3–O9 1.55, 1.72, 3.43; N6–C7 1.47, 1.52, 3.04